Lowest calculated barriers found (gas phase, electronic energies; products apart, ions in contact; closed-shell steps only; machine-learned potential)

reaction, barrier, reaction energy (kcal/mol)
[N-]=[N+]=CCCC[N+](=O)[O-] >> [N-]=NC1CCC[N+](=O)O1  35.2 ± 2.1  22.1 ± 2.1
[N-]=[N+]=CCCC[N+](=O)[O-] >> C=CCC=[N+]=[N-].O=NO  52.3 ± 0.6  20.3 ± 0.6
[N-]=[N+]=CCCC[N+](=O)[O-] >> C1=[N+]=NCCC1.O=N[O-]  65.3 ± 2.1  40.2 ± 2.1
[N-]=[N+]=CCCC[N+](=O)[O-] >> [N-]=[N+]=CCCCON=O  65.6 ± 0.6  3.0 ± 0.6
NC(=O)CCCON=O >> N=O.NC(=O)CCC=O  42.2 ± 0.6  11.1 ± 2.1
NC(=O)CCCON=O >> N=C(O)CCCON=O  46.9 ± 0.6  12.5 ± 0.6
NC(=O)CCCON=O >> O=NNC(=O)CCCO  48.5 ± 0.7  -0.7 ± 0.6
NC(=O)CCCON=O >> NN=O.O=C1CCCO1  50.4 ± 0.6  1.8 ± 0.6
NC(=O)CCCON=O >> CCCON=O.N=C=O  86.2 ± 0.6  16.1 ± 0.6
FC(F)(F)OCCCC1CC1 >> C=CCCCCOC(F)(F)F  71.8 ± 2.1  -5.0 ± 0.8
FC(F)(F)OCCCC1CC1 >> C=C(C)CCCOC(F)(F)F  73.0 ± 2.1  -7.9 ± 0.8
FC(F)(F)OCCCC1CC1 >> C/C=C/CCCOC(F)(F)F  73.5 ± 2.1  -7.3 ± 0.8
FC(F)(F)OCCCC1CC1 >> CC/C=C/CCOC(F)(F)F  79.4 ± 0.8  -6.7 ± 0.8
FC(F)(F)OCCCC1CC1 >> C=CC1CC1.COC(F)(F)F  96.7 ± 0.8  25.6 ± 0.8
C=C(C)CCCC1CC1 >> C=C(C)CC/C=C\CC  81.2 ± 2.0  -6.4 ± 0.4
C=CCCCP(=O)(OC)OC >> COP12(OC)CCCC1CO2  55.3 ± 0.8  29.9 ± 0.8
C=CCCCP(=O)(OC)OC >> C=CCCC=P(O)(OC)OC  67.9 ± 0.8  42.3 ± 0.8
C=CCCCP(=O)(OC)OC >> COP1(OC)=CCCC(C)O1  71.6 ± 0.8  31.3 ± 0.8
C=CCCCP(=O)(OC)OC >> C#C.CCCP(=O)(OC)OC  118.7 ± 0.8  37.9 ± 0.8
FC(F)(F)OCCCOC(F)(F)F >> FCCCOC(F)(F)F.O=C(F)F  75.2 ± 0.9  12.0 ± 0.9
FC(F)(F)OCCCOC(F)(F)F >> F.FC(F)(F)OC1CCOC1(F)F  101.7 ± 0.9  6.7 ± 0.9
CC#CCCCF >> C=C=CC.C=CF  64.1 ± 0.5  28.1 ± 0.5
CC#CCCCF >> C=CCC#CC.F  64.3 ± 0.5  13.9 ± 0.5
CC#CCCCF >> FCCCC1=CC1  81.1 ± 0.5  23.1 ± 0.5
CC#CCCCF >> CC(F)=C1CCC1  93.8 ± 0.5  -6.5 ± 0.5
CCCCC >> C=C.CCC  94.7 ± 2.0  25.5 ± 0.2
CCCCC >> C/C=C\CC.[H][H]  122.7 ± 0.2  35.9 ± 0.2
OCCCCCc1ccncc1 >> OC[C@H]1CCCC2=C[C@H]1N=CC2  92.8 ± 0.8  40.5 ± 0.8
Clc1ccc(CCCBr)cc1 >> Br.C=CCc1ccc(Cl)cc1  59.5 ± 0.8  22.6 ± 0.8
Clc1ccc(CCCBr)cc1 >> Cl[C@@H]1C=C[C@@]2(C=C1)C[C@H]2CBr  88.8 ± 0.8  39.3 ± 0.8
Clc1ccc(CCCBr)cc1 >> ClC1=C[C@@H]2[C@@H](Br)CC[C@H]2C=C1  123.4 ± 0.8  22.2 ± 0.8
N#Cc1ccc(CCCc2ccco2)cc1 >> N#CC1=CC=C2CCC=C3OC=C[C@H]3[C@H]2C1  88.6 ± 1.1  29.6 ± 1.1
N#CCCCB(O)O >> OB(O)N=C1CCC1  58.7 ± 0.6  8.1 ± 0.6
N#CCCCB(O)O >> C=C.C=C=NB(O)O  65.1 ± 0.6  34.8 ± 0.6
N#CCCCB(O)O >> C=C=N.C=CB(O)O  67.9 ± 0.6  49.5 ± 0.6
N#CCCCB(O)O >> OB1CCCC(O)=N1  68.4 ± 0.6  6.0 ± 0.6
N#CCCCB(O)O >> OB(O)C1CC[C]N1  84.5 ± 0.6  40.2 ± 0.6
N#CCCCB(O)O >> N=C=CCCB(O)O  95.3 ± 0.6  26.9 ± 0.6
N#CCCCB(O)O >> N=C1CCC1B(O)O  100.0 ± 0.6  16.1 ± 0.6
N#CCCCB(O)O >> N=C1CC1CB(O)O  118.3 ± 0.6  33.3 ± 0.6